Computed reactions, easiest found (gas phase, no zero-point energy; reactants and products apart; closed-shell steps only)

Reactions of O=C(O)C/C=C(\CO)C1CC1

| product | reaction energy (kcal/mol) | barrier (kcal/mol) |
|---|---|---|
| C/C=C(\CO)C1CC1.O=C=O | -2.2 ± 0.4 | 77.5 ± 0.5 |
| C=O.O=C(O)C/C=C/C1CC1 | 21.5 ± 0.4 | 90.6 ± 0.4 |
| OC[C@]1(C2CC2)C=C[C@@H](O)O1 | 16.2 ± 0.4 | 96.5 ± 0.4 |

---

Reactions of C=CP[C@H](F)[C@H](C)CCC

| product | reaction energy (kcal/mol) | barrier (kcal/mol) |
|---|---|---|
| C=C/P=C/C(C)CCC.F | 8.0 ± 0.7 | 52.8 ± 0.7 |
| CCC[C@@H](C)[C@@H](F)P1CC1 | -4.1 ± 0.7 | 54.6 ± 2.1 |
| C=C/P=C\F.CCCCC | 23.8 ± 0.7 | 91.7 ± 2.1 |

---

Reactions of N[C@H]1N=C(O)[C@@H](Br)[C@@H]1S

| product | reaction energy (kcal/mol) | barrier (kcal/mol) |
|---|---|---|
| N[C@H]1NC(=O)[C@@H](Br)[C@@H]1S | -11.2 ± 0.6 | 43.8 ± 0.6 |
| N[C@H]1N[C@]2(O)S[C@H]1[C@@H]2Br | 18.6 ± 0.6 | 51.2 ± 0.7 |
| N.OC1=NC=C(S)C1Br | 18.0 ± 0.6 | 59.4 ± 0.6 |
| N=C[C@@H](S)[C@H](Br)C(=N)O | 13.7 ± 0.6 | 67.8 ± 0.6 |
| N[C@@H](N=C=O)[C@@H](S)CBr | -3.2 ± 0.6 | 84.2 ± 0.6 |

---

Reactions of O/C=C(/O)C=S.O=C(Br)OCO

| product | reaction energy (kcal/mol) | barrier (kcal/mol) |
|---|---|---|
| O=C(C=S)[C@H](O)[C@@](O)(Br)OCO | -2.3 ± 0.8 | 29.1 ± 0.9 |
| Br.O=C(O/C=C(/O)C=S)OCO | -5.1 ± 0.8 | 31.8 ± 0.9 |
| Br.O=C(OCO)O/C(C=S)=C/O | -10.3 ± 0.9 | 32.5 ± 0.9 |
| O/C=C(\C=S)OC(O)(Br)OCO | 0.9 ± 0.8 | 50.3 ± 0.8 |

---

Reactions of CS/C(=C/CC(C)=O)C1CC1

| product | reaction energy (kcal/mol) | barrier (kcal/mol) |
|---|---|---|
| CC/C=C(/C=C/C(C)=O)SC | -12.3 ± 0.8 | 57.4 ± 0.8 |

---

Reactions of C/C=N/SC(C)O

| product | reaction energy (kcal/mol) | barrier (kcal/mol) |
|---|---|---|
| C/C=[NH+]/[S-].CC=O | 23.9 ± 0.5 | 19.6 ± 0.5 |
| C=CO.CCN=S | 44.8 ± 2.1 | 62.5 ± 0.5 |
| C=CNSC(C)O | 7.7 ± 0.5 | 67.0 ± 0.5 |

---

Reactions of CN(C)[C@H](O)[C@](C)(Br)N=O

| product | reaction energy (kcal/mol) | barrier (kcal/mol) |
|---|---|---|
| C/C(Br)=N\O.CN(C)C=O | -19.9 ± 0.7 | 16.7 ± 0.7 |
| CN(C)[C@H](O)[C@H](CBr)N=O | 0.8 ± 0.7 | 77.7 ± 0.8 |

---

Reactions of C/C=C/CS.NC(=S)OC=S

| product | reaction energy (kcal/mol) | barrier (kcal/mol) |
|---|---|---|
| C=CC(CS)SCOC(N)=S | -16.9 ± 0.8 | 22.2 ± 0.8 |
| C[C@H](/C=C/S)[C@@H](S)OC(N)=S | -21.8 ± 0.8 | 25.6 ± 0.8 |
| CC(/C=C/S)SCOC(N)=S | -19.3 ± 0.8 | 25.6 ± 0.8 |
| C=C[C@H](CS)[C@@](N)(S)OC=S | 2.4 ± 0.8 | 40.3 ± 0.8 |
| CC(CCS)SC(=N)OC=S | -11.3 ± 0.8 | 41.0 ± 0.8 |
| C=C[C@H](CS)[C@](N)(S)OC=S | 0.1 ± 0.8 | 41.7 ± 0.8 |